Calculated reactions (gas phase, electronic energies; products apart; closed-shell steps only)

C/C(=C/[C@H:1](C)O)[C@H:2](C)[Br:3]>>CC(/C=[C:1](/C)O)=[CH:2]\C.[BrH:3]
broken C1–H4, C2–Br3; formed Br3–H4
ΔE 14.0 ± 0.7 kcal/mol, barrier 36.1 ± 0.7 kcal/mol

C[C@H](Br)/[C:1](C)=[CH:2]\[C@H](C)[OH:3]>>C[C@H](Br)[C@@H:1](C)[C@H:2]1[C@H](C)[O:3]1
broken O3–H4; formed C1–H4, C2–O3
ΔE 9.6 ± 0.6 kcal/mol, barrier 71.5 ± 0.6 kcal/mol

C/C([C@H](C)Br)=[CH:1]/[C@H:2](C)[OH:3]>>CC(C(C)Br)=[CH2:1].C[CH:2]=[O:3]
broken C1–C2, O3–H4; formed C1–H4
ΔE 13.2 ± 0.6 kcal/mol, barrier 73.9 ± 2.1 kcal/mol

C/C([C@H](C)Br)=[CH:1]/[C@H:2](C)[OH:3]>>CC(C(C)Br)=[C:1]=[CH:2]C.[OH2:3]
broken C1–H4, C2–O3; formed O3–H4
ΔE 22.4 ± 0.6 kcal/mol, barrier 77.2 ± 0.6 kcal/mol

C[C@H](Br)/[C:1](C)=[CH:2]\[C@H](C)[OH:3]>>C[C@H](Br)[C@H:1](C)[C@@H:2]1[C@H](C)[O:3]1
broken O3–H4; formed C1–H4, C2–O3
ΔE 10.3 ± 0.6 kcal/mol, barrier 77.8 ± 0.6 kcal/mol

C/C(=C/[C@H:1](C)[OH:2])[C@H:3](C)Br>>CC(/C=[CH:1]\C)=[C:3](\C)Br.[OH2:2]
broken C1–O2, C3–H4; formed O2–H4
ΔE 13.9 ± 0.6 kcal/mol, barrier 80.9 ± 0.6 kcal/mol

C=C(C1=CB1)/C(C=[CH2:1])=C/[PH2:2]>>C=C(C1=CB1)/C(C=[PH:2])=C/[CH3:1]
broken P2–H3; formed C1–H3
ΔE -1.9 ± 0.7 kcal/mol, barrier 30.1 ± 0.7 kcal/mol

C=C(C)[C@@H](C)[C@:1]1(C)[CH2:2][CH2:3][O:4]1>>C=C(C)C(C)[C:1](C)=[CH2:2].[CH2:3]=[O:4]
broken C1–O4, C2–C3
ΔE 13.0 ± 0.4 kcal/mol, barrier 58.8 ± 0.4 kcal/mol

CC(=[CH2:1])[C@@H:2](C)[C@:3]1([CH3:4])CCO1>>C1C[C:3](=[CH2:4])O1.CC([CH3:1])=[CH:2]C
broken C2–C3, C4–H5; formed C1–H5
ΔE 22.9 ± 0.4 kcal/mol, barrier 63.7 ± 0.4 kcal/mol

C=C(C)[C@@H](C)[C@]1(C)[CH2:1]C[O:2]1>>C=C(C)[C@@H](C)[C@]1(C)[CH-:1]C[OH+:2]1
broken C1–H3; formed O2–H3
ΔE 87.3 ± 0.4 kcal/mol, barrier 91.4 ± 0.4 kcal/mol

C=C(C)[C@@H](C)[C@:1]1(C)[CH2:2]C[O:3]1>>C=C(C)C(C)/[C:1](C)=[CH:2]/C[OH:3]
broken C1–O3, C2–H4; formed O3–H4
ΔE -4.5 ± 0.4 kcal/mol, barrier 98.1 ± 0.4 kcal/mol

C[C@@H]([C@]1([CH3:3])CCO1)[C:2](C)=[CH2:1]>>C[C@H]1[C@@]2(CCO2)[CH2:3][CH2:1][C@H:2]1C
broken C3–H4; formed C1–C3, C2–H4
ΔE -14.0 ± 0.4 kcal/mol, barrier 107.2 ± 0.5 kcal/mol

O=C=CC1=C[O:1][C:2]1=S>>O=C=CC(C=[O:1])=[C:2]=S
broken O1–C2
ΔE -20.9 ± 0.6 kcal/mol, barrier 8.1 ± 0.6 kcal/mol